Loss of acetic acid, calculated (gas phase, no zero-point energy; closed-shell steps only; machine-learned potential, ±0.7 kcal/mol)

barrier in kcal/mol
CC(=O)CC(N)OC(C)=O>>CC(=O)CC=N.CC(=O)O  26
CC(=O)OC(N)CCC(=O)O>>CC(=O)O.N=CCCC(=O)O  37
CC(=O)O[C@H]1C[C@H]1S(C)(=O)=O>>CC(=O)O.CS(=O)(=O)C1C=C1  60
CC(=O)OCC(N)C(N)=O>>C=C(N)C(N)=O.CC(=O)O  68
CCC(N)OC(C)=O>>CC(=O)O.CCC=N  23
CC(=O)OCC(N)C=O>>C=C(N)C=O.CC(=O)O  45